Computed reactions, easiest found (gas phase, electronic energies; products apart)

product, barrier, reaction energy (kJ/mol)

C=C=C(N)C1=NCC1
C=C=C(N)C(=C)N=C	152 ± 2	8 ± 2  (ring opening)
C=C=C([NH-])C1=[NH+]CC1	180 ± 2	160 ± 2  ([1,4] hydrogen shift)
C#C/C(N)=C1/CCN1	195 ± 2	34 ± 2  ([1,5] hydrogen shift)
C=C.C=C=C(N)C#N	234 ± 9	31 ± 2  (retro-[2+2] cycloaddition)
C=CC(=N)C1=NCC1	237 ± 2	-59 ± 2  ([1,3] hydrogen shift)
CC1=C(N)C12CC=N2	262 ± 2	63 ± 2
C=C/C(N)=C1\CC=N1	316 ± 2	-49 ± 2  ([1,5] hydrogen shift)